Lowest calculated barriers found (gas phase, no zero-point energy; relative to separate molecules; products apart, ions in contact; closed-shell steps only; from a machine-learned potential)

From CN/C=C(/C)C(C)C
→ C.C/C=C(C)/C=N/C: activation energy 64.8 ± 0.6 kcal/mol, ΔE = 11.3 ± 0.6 kcal/mol
→ C.C=C/C(C)=C\NC: activation energy 78.0 ± 2.1 kcal/mol, ΔE = 16.2 ± 0.6 kcal/mol

* * *

From C/C(S)=C1\CCCC1C
→ CC(=S)[C@@H]1CCC[C@@H]1C: activation energy 49.0 ± 0.6 kcal/mol, ΔE = 0.4 ± 0.6 kcal/mol
→ C.CC(=S)C1=CCCC1: activation energy 62.7 ± 0.6 kcal/mol, ΔE = 13.0 ± 0.6 kcal/mol
→ C/C=C(\CCC)C(C)=S: activation energy 80.5 ± 0.7 kcal/mol, ΔE = 12.8 ± 0.6 kcal/mol
→ C=C[C@@H](C)C(=C)[C@H](C)S: activation energy 84.1 ± 2.1 kcal/mol, ΔE = 21.0 ± 0.6 kcal/mol
→ C[C@@H](S)[C@]12CCC[C@H]1C2: activation energy 86.1 ± 2.1 kcal/mol, ΔE = 8.0 ± 0.6 kcal/mol
→ C.CC1CCCC1=C=S: activation energy 99.6 ± 0.6 kcal/mol, ΔE = 22.2 ± 0.6 kcal/mol

* * *

From C=C=C=NC=C=O
→ O=C1C=NC#CC1: activation energy 48.3 ± 0.5 kcal/mol, ΔE = 16.6 ± 0.5 kcal/mol
→ C=CC#[N+]C#C[O-]: activation energy 56.2 ± 0.5 kcal/mol, ΔE = 0.0 ± 0.5 kcal/mol

* * *

From C[C@@H]1O[C@]1(O)N(C)C#N
→ CC(O)C(=O)N(C)C#N: activation energy 25.9 ± 0.6 kcal/mol, ΔE = -30.2 ± 0.6 kcal/mol
→ CC1OC1=O.CN=C=N: activation energy 44.0 ± 0.6 kcal/mol, ΔE = 14.5 ± 0.6 kcal/mol
→ CC1OC1=O.CNC#N: activation energy 49.3 ± 0.7 kcal/mol, ΔE = 10.9 ± 0.6 kcal/mol
→ C=CC(O)(O)N(C)C#N: activation energy 55.4 ± 0.6 kcal/mol, ΔE = -11.1 ± 0.6 kcal/mol
→ C/N=C(\O)OC(C)C#N: activation energy 61.3 ± 0.6 kcal/mol, ΔE = -23.9 ± 0.6 kcal/mol

* * *

From C#CC/C=N\CC(=C)C
→ CC1(C)C=C=CC=NC1: activation energy 48.9 ± 0.6 kcal/mol, ΔE = -7.5 ± 0.6 kcal/mol
→ C#CCC1CC(=C)CN1: activation energy 64.2 ± 2.1 kcal/mol, ΔE = -13.6 ± 0.6 kcal/mol
→ C#CC/C=[NH+]\[CH-]C(=C)C: activation energy 70.9 ± 0.6 kcal/mol, ΔE = 20.4 ± 0.7 kcal/mol

* * *

From CO[C@@]12CC=N[C@]1(C)CCN2
→ CC12CCN=C1CC=N2.CO: activation energy 59.4 ± 0.8 kcal/mol, ΔE = 18.4 ± 0.8 kcal/mol
→ CO[C@@]12C[C]N[C@]1(C)CCN2: activation energy 80.2 ± 0.8 kcal/mol, ΔE = 33.2 ± 0.8 kcal/mol
→ C=NC1(OC)CC=NC1(C)C: activation energy 105.3 ± 0.8 kcal/mol, ΔE = 16.7 ± 0.8 kcal/mol

* * *

From O=NC1NN1.OCOC(O)Br
→ OCOC(Br)ON(O)C1NN1: activation energy 54.6 ± 0.8 kcal/mol, ΔE = 11.3 ± 0.8 kcal/mol

* * *

From CC#C/C(=C/C(=O)[O-])C(=O)OC
→ C=C=C=C1C=C([O-])OC1=O.CO: activation energy 46.8 ± 0.5 kcal/mol, ΔE = 7.2 ± 0.5 kcal/mol
→ COC(C)=C=C1C=C([O-])OC1=O: activation energy 64.8 ± 0.5 kcal/mol, ΔE = -5.1 ± 0.5 kcal/mol